Addition, calculated (electronic energies, gas phase; relative to separate molecules; closed-shell steps only; machine-learned potential)

(barrier, reaction energy; kcal/mol)
- BC.C=C=COC(F)(F)F → CBC/C=C\OC(F)(F)F: -2.9 ± 0.7, -51.5 ± 0.7
- C=C=CC(=C)C.CBC → C=C(C)/C=C\CB(C)C: 2.4 ± 0.6, -41.8 ± 0.6
- BC1=C(C)CO1.FC1C=C1S → C=C1C[O+]=C1[BH2-][C@@H]1[C@@H](F)[C@H]1S: 13.9 ± 0.8, -24.2 ± 0.8
- C#N.C=C=COC(C)=O → CC(=O)OC#CCC=N: 38.5 ± 0.6, -0.9 ± 0.7
- C#N.C=C=CCC=C → C#CC(CC=C)N=C: 41.5 ± 0.6, -0.4 ± 0.6
- C#[N+][O-].C=C=CC(C)(C)C → C#CC([N+](=C)[O-])C(C)(C)C: 43.3 ± 0.7, -16.6 ± 0.7
- C=C=CC(=O)O.CCO → CCO/C(C)=C/C(=O)O: 45.1 ± 0.4, -39.0 ± 0.4
- C=C=CCC#N.NO → C/C(=C/CC#N)ON: 45.8 ± 0.6, -33.0 ± 0.6
- C=C=COC(F)(F)F.NO → C/C(=C\OC(F)(F)F)ON: 49.7 ± 0.7, -36.1 ± 0.7
- C=C=C[Si](C)(C)C.S → C/C(S)=C\[Si](C)(C)C: 50.4 ± 0.6, -31.2 ± 0.6